Easiest reactions found, calculated (electronic energies, gas phase; products apart; closed-shell steps only; machine-learned potential)

**C[C@@H]1[C@H](F)[C@](C)(F)C1(C)C**
1. C=C1[C@@H](F)[C@@H](C)C1(C)C.F; reaction energy 18.2 ± 0.7 kcal/mol, barrier 62.8 ± 0.7 kcal/mol  (loss of hydrogen fluoride)
2. C/C=C\F.CC(C)=C(C)F; reaction energy 22.1 ± 0.7 kcal/mol, barrier 66.2 ± 2.1 kcal/mol  (retro-[2+2] cycloaddition)

---

**CN1S[C@@]2(S)CO[C@]1(O)ON2**
1. CN1S[C@@]2([S-])CO[C@]1(O)O[NH2+]2; reaction energy 13.7 ± 0.8 kcal/mol, barrier 30.5 ± 0.8 kcal/mol  ([1,3] hydrogen shift)
2. CN1SC(S)(CO)NOC1=O; reaction energy -14.2 ± 0.8 kcal/mol, barrier 39.4 ± 0.8 kcal/mol
3. CN(S)C1(O)OCC(=S)NO1; reaction energy -4.0 ± 0.8 kcal/mol, barrier 42.4 ± 0.8 kcal/mol
4. CNSC1(S)COC(=O)ON1; reaction energy -8.2 ± 0.8 kcal/mol, barrier 43.6 ± 0.8 kcal/mol
5. CN(S)C1(O)OCC(S)=NO1; reaction energy -3.2 ± 0.8 kcal/mol, barrier 44.1 ± 2.1 kcal/mol
6. C[N+](=S)C([O-])(O)OCC(=N)S; reaction energy 32.4 ± 2.1 kcal/mol, barrier 44.4 ± 2.2 kcal/mol
7. CN1SC(S)(NO)COC1=O; reaction energy -10.4 ± 0.8 kcal/mol, barrier 49.1 ± 0.8 kcal/mol

---

**Cl[C@@H]1O[C@H]2CC2=CS1**
1. C=C(C=O)[CH-]/[S+]=C/Cl; reaction energy 6.9 ± 0.6 kcal/mol, barrier 31.3 ± 2.1 kcal/mol

---

**CNOC(C)(C)NC**
1. CN=C(C)C.C[NH2+][O-]; reaction energy 37.0 ± 0.6 kcal/mol, barrier 32.7 ± 0.6 kcal/mol
2. C=N.CNC(C)(C)O; reaction energy -15.7 ± 0.6 kcal/mol, barrier 60.8 ± 0.6 kcal/mol
3. CN=O.CNC(C)C; reaction energy 26.5 ± 0.6 kcal/mol, barrier 61.3 ± 0.7 kcal/mol

---

**C#C[C@@H]1C(=O)N[C@@H]1CC(C)=O**
1. C#C[C@@H]1C(O)=N[C@@H]1CC(C)=O; reaction energy 16.1 ± 0.8 kcal/mol, barrier 64.8 ± 0.8 kcal/mol  ([1,3] hydrogen shift)
2. C[C@]1(O)C=C=C2C(=O)N[C@@H]2C1; reaction energy 27.5 ± 0.8 kcal/mol, barrier 74.9 ± 0.8 kcal/mol

---

**N[C@@H]1[SiH2]COC[C@@H]1O**
1. N/C=C/COC[SiH2]O; reaction energy -20.6 ± 0.6 kcal/mol, barrier 42.7 ± 0.6 kcal/mol
2. N[SiH2][C@@H]1COC[C@@H]1O; reaction energy -27.1 ± 0.6 kcal/mol, barrier 65.4 ± 0.6 kcal/mol
3. N[C@@H]1[SiH-]C[OH+]C[C@@H]1O; reaction energy 67.2 ± 0.6 kcal/mol, barrier 70.8 ± 0.6 kcal/mol  (hydrogen shift)
4. NC[SiH2]COCC=O; reaction energy 14.4 ± 0.6 kcal/mol, barrier 91.7 ± 0.6 kcal/mol